[1,3] hydrogen shift, calculated barrier and reaction energy (gas phase, electronic energies; closed-shell steps only; ±2 kJ/mol)

barrier, reaction energy in kJ/mol
CC(C)C(=S)/C=C/F>>CC(C)=C(S)/C=C/F  258  +9
CC(C=O)C(=N)S>>C/C(C=O)=C(/N)S  224  -28
CC1NC(=S)COC1=O>>CC1N=C(S)COC1=O  158  +38
CNC1=C=CC(C)CS1>>C/N=C1/C=CC(C)CS1  100  -171
C=C=C1NCCC1(C)C>>C=CC1=NCCC1(C)C  212  -86
C#C/C=C(\N)O>>C#C/C=C(\[NH3+])[O-]  167  +77
C=N[C@@H](C)[C@@](C)(O)C(=C)N>>C=N[C@@H](C)[C@@](C)(O)C(C)=N  276  -25
CN(N)C(O)=S>>C[NH+](N)C(=O)[S-]  163  +46
C=C(S)SC(C)(P)SC>>CSC(C)(P)SC(C)=S  211  -34
C/N=C1/CC(C)=CC1Cl>>CNC1=CC(C)=CC1Cl  298  +1
C/C(N)=N/PC(F)=S>>C/C(N)=N/P=C(\F)S  172  +25
C/C(=C\CN(C)[SiH3])OCO>>C/C(=[C-]\C[NH+](C)[SiH3])OCO  313  +253
ON[C]C1=CC1>>[O-]/[NH+]=C/C1=CC1  117  -123
C#CC(=N)C=N>>C#CC(N)=C=N  273  +63
O=[N+]([O-])C[S-]>>[O-]N(O)C=S  259  -6